Loss of acetylene, calculated barrier and reaction energy (gas phase, electronic energies; products apart; closed-shell steps only; ±0.6 kcal/mol)

(barrier, reaction energy; kcal/mol)
C=CSC(C)=C=C=CO → C#C.CC(=S)C=C=CO: 63.6, 29.6
C#CC(C=C)C(=S)CN → C#C.C=C=CC(=S)CN: 65.1, 30.5
C#CC(C)(C=C)CNN → C#C.C=C=C(C)CNN: 69.3, 35.6
C#CN(C)NC(C)(C)CC → C#C.CCC(C)(C)/N=N/C: 71.1, 8.0
C=CC(F)(F)C(=O)P(C)CC → C#C.CCP(C)C(O)=C(F)F: 79.3, 54.4
C=COC(=C)SC=O → C#C.C=C(O)SC=O: 83.0, 26.8
C=COCP(S)CC → C#C.CCP(S)CO: 84.2, 34.4
C#CC(N)(F)C#N → C#C.N#CC(=N)F: 89.9, 17.3
C#CCCC(OC)(OC)N(C)C → C#C.C=CC(OC)(OC)N(C)C: 113.7, 27.4
C=CCC(OC)(OC)OC(F)(F)F → C#C.COC(C)(OC)OC(F)(F)F: 118.3, 34.5